Computed reactions, easiest found (gas phase, no zero-point energy; relative to the pair in contact; products in contact; closed-shell steps only; from a machine-learned potential, ±0.9 kcal/mol)

{"reactant": "C=[N+]([O-])[O-].C[Si](C)(Cl)CS(C)(=O)=O", "reactions_kcal_mol": [{"product": "CS(=O)C[Si](C)(C)Cl.O=[N+]([O-])C[O-]", "barrier": 73.5, "reaction_energy": 9.0, "type": "substitution at oxygen"}]}